Computed activation energies (electronic energies, gas phase; ±0.6 kcal/mol)

**C=C(C)CC(=N)N=N**
* C=C(C)C[C]N.N#N, barrier 23.9 kcal/mol  (loss of nitrogen)
* C=C(C)CNN=C=N, barrier 46.7 kcal/mol  ([3,3] sigmatropic shift)
* CC1=CC(=N)NNC1, barrier 56.9 kcal/mol